[2+2] cycloaddition, calculated barrier and reaction energy (gas phase, no zero-point energy; relative to separate molecules; closed-shell steps only)

(barrier, reaction energy; kcal/mol)
- C=P.CC(=O)OCS → CC1(OCS)CPO1: 36.0 ± 0.6, -11.6 ± 0.6
- C=CO.N#CCS → OC1CC(CS)=N1: 59.9 ± 0.5, -3.7 ± 0.5
- FC1=COC1.O=C=C(Cl)C=S → O=C1[C@@](Cl)(C=S)[C@H]2OC[C@@]12F: 15.8 ± 0.8, -31.0 ± 0.8
- C#CCS.C=P(C)(C)C → CP1(C)(C)C=C(CS)C1: 20.0 ± 0.6, -28.6 ± 0.6
- C=CO.N#CCCS → OC1CC(CCS)=N1: 67.5 ± 0.6, -0.6 ± 0.6
- C=C(N)C1NS1.O=C1OSC2=C1N2 → N[C@]1([C@@H]2NS2)C[C@@]23N[C@]12SOC3=O: 11.1 ± 1.0, -68.8 ± 0.9
- NC(O)=C=O.O=C=C1CC1O → N[C@@]1(O)C(=O)[C@@]2(C[C@H]2O)C1=O: 9.2 ± 0.8, -55.0 ± 0.8
- C=C(C)CS.C=COC → CO[C@H]1CC[C@@]1(C)CS: 56.1 ± 2.1, -18.7 ± 0.6